Isomers, calculated energies in kJ/mol (gas phase, no zero-point energy; best shapes found)

| isomer | energy |
|---|---|
| C=CN1CCCO1 | 0 |
| C=CCO/N=C/C | 7 ± 2 |
| C=CCC(C)N=O | 31 ± 2 |

| isomer | energy |
|---|---|
| C/C=C(\C=O)CCO | 0 |
| O=CC/C=C/CCO | 14 ± 1 |
| C=C/C(=C/O)CCO | 17 ± 1 |
| C=C/C(=C\O)CCO | 38 ± 1 |
| OCCC1=CCC1O | 66 ± 1 |
| OCC[C@@]12CC[C@@H]1O2 | 119 ± 1 |
| O[C@@H]1C[C@H]2OCC[C@H]12 | 139 ± 1 |

| isomer | energy |
|---|---|
| CCC1=C(F)SSC=C1 | 0 |
| CC/C(=C/C=S)C(F)=S | 49 ± 3 |
| CCC1=C(F)SC1C=S | 88 ± 3 |
| C/C=C1/[C@@H]2CSS[C@]12F | 104 ± 3 |

| isomer | energy |
|---|---|
| O=C(O)C1COCO1 | 0 |
| C=COCOC(=O)O | 7 ± 1 |
| O=COCC=C(O)O | 16 ± 1 |
| C=C(OCO)C(=O)O | 17 ± 1 |
| O=C(O)/C=C\OCO | 22 ± 1 |
| OC(O)=C1COCO1 | 107 ± 1 |

| isomer | energy |
|---|---|
| C=C(CO)C(=O)/C=C(/C)O | 0 |
| CC(=O)C(C=O)/C(C)=C/O | 33 ± 2 |
| CC(=O)[C@@H]1C(=O)[C@@]1(C)CO | 116 ± 2 |

| isomer | energy |
|---|---|
| CC(OC=O)C(C)(C)C | 0 |
| CC(C)(C)CCOC=O | 14 ± 2 |
| CC1(C)CCOCC1O | 57 ± 2 |
| CC(C)(C)C1COCO1 | 83 ± 2 |
| COCC(=O)C(C)(C)C | 98 ± 2 |
| C=C(OCO)C(C)(C)C | 101 ± 2 |
| COC(C=O)C(C)(C)C | 106 ± 2 |
| CC(C)(C)/C=C/OCO | 117 ± 2 |
| CC(C)(C)/C=C\OCO | 123 ± 2 |

| isomer | energy |
|---|---|
| C=C1C=C(C)C(C)(C)O1 | 0 |
| CC(C)=C(C)CC=C=O | 67 ± 2 |
| C#COC(C)(C)C(=C)C | 215 ± 2 |

| isomer | energy |
|---|---|
| C[C@@H]1BCC(=S)[C@@H]1Cl | 0 |
| BC(=C)C/C(S)=C/Cl | 111 ± 2 |
| BC(=C)C(Cl)C(=C)S | 115 ± 2 |
| B[C@@]1(C)CC(=S)[C@@H]1Cl | 127 ± 2 |

| isomer | energy |
|---|---|
| CC1=C(ON)COC1=N | 0 |
| C=C1C(=N)OCC1ON | 37 ± 3 |
| CC(=C=N)C(C=O)ON | 122 ± 3 |
| CC(=C=N)/C(=C/O)ON | 138 ± 3 |
| C=C1C(=N)[C@@H](O)[C@@H]1ON | 146 ± 3 |

| isomer | energy |
|---|---|
| NC1(C(=O)Cl)C[SiH2]OC(=O)O1 | 0 |
| NO/C(Cl)=C1/C[SiH2]OC(=O)O1 | 259 ± 3 |
| C=C(OC(=O)[O+]=[SiH-])C(Cl)ON | 407 ± 3 |